Calculated reactions, lowest barriers found (gas phase, electronic energies; products apart; closed-shell steps only; machine-learned potential)

Reactions of C=C[C@]1([Si@H](C)[C@@H](N)F)CCN1
- C=C[C@]1([Si@H](C)C=N)CCN1.F: barrier 34 ± 1 kcal/mol, energy change +16 ± 1 kcal/mol  (loss of hydrogen fluoride)
- C=CN/C(=C\C)[Si@H](C)[C@@H](N)F: barrier 56 ± 2 kcal/mol, energy change -14 ± 1 kcal/mol
- C[C@H](C1=[NH+]CC1)[Si-](C)[C@@H](N)F: barrier 57 ± 1 kcal/mol, energy change +26 ± 1 kcal/mol


Reactions of NCB1CN=CO1
- NC[b-]1c[nH+]co1: barrier 57 ± 1 kcal/mol, energy change +13 ± 1 kcal/mol  ([1,2] hydrogen shift)
- [C-]#[N+]CB(O)CN: barrier 58 ± 1 kcal/mol, energy change +9 ± 1 kcal/mol
- C/N=C\OB1CN1: barrier 62 ± 1 kcal/mol, energy change +24 ± 1 kcal/mol
- C=[NH+][BH-]1CN=CO1: barrier 67 ± 1 kcal/mol, energy change +12 ± 1 kcal/mol
- C1=[NH+]C[B-]2(CN2)O1: barrier 71 ± 1 kcal/mol, energy change +20 ± 1 kcal/mol


Reactions of CCC1=CC1=O
- C#CCC.[C-]#[O+]: barrier 39 ± 1 kcal/mol, energy change -6 ± 1 kcal/mol  (retro-[2+1] cycloaddition)
- CCC#CC=O: barrier 63 ± 1 kcal/mol, energy change -6 ± 1 kcal/mol
- C/C=C1C=C\1O: barrier 76 ± 1 kcal/mol, energy change +24 ± 1 kcal/mol  ([1,5] hydrogen shift)
- C/C=C1C=C/1O: barrier 80 ± 1 kcal/mol, energy change +24 ± 1 kcal/mol  ([1,5] hydrogen shift)
- OC1=CC12CC2: barrier 86 ± 1 kcal/mol, energy change +39 ± 1 kcal/mol


Reactions of CCC1OCOC1=S
- C=O.CCC1SC1=O: barrier 46 ± 1 kcal/mol, energy change +28 ± 1 kcal/mol  (loss of formaldehyde)
- CCC1OCSC1=O: barrier 53 ± 1 kcal/mol, energy change -10 ± 1 kcal/mol  ([1,3] shift of a group)
- C=C.SC1=COCO1: barrier 64 ± 1 kcal/mol, energy change +46 ± 1 kcal/mol  (loss of ethylene)
- CCC(C=S)OC=O: barrier 74 ± 1 kcal/mol, energy change 0 ± 1 kcal/mol
- CCC(=C=S)OCO: barrier 87 ± 1 kcal/mol, energy change +29 ± 1 kcal/mol